Computed activation energies (gas phase, electronic energies; relative to separate molecules; closed-shell steps only)

Reactant: C=CC(=O)CSC.NN
Product: C/C=C(\[O-])CSC.N=[NH2+]
Barrier: 40.3 ± 2.1 kcal/mol

Reactant: C=CC(=O)CSC.NN
Product: CSCC(=O)CCNN
Barrier: 44.2 ± 0.7 kcal/mol

Reactant: C=CC(C)=O.P
Product: CC1=CC[PH3]O1
Barrier: 23.2 ± 0.4 kcal/mol

Reactant: C=CC(C)=O.P
Product: CC(=O)CCP
Barrier: 61.4 ± 0.5 kcal/mol

Reactant: C=CC(C)=O.P
Product: C=CC(C)OP
Barrier: 65.1 ± 0.5 kcal/mol

Reactant: C=CC(C)=O.P
Product: CC(=O)C(C)P
Barrier: 70.9 ± 0.6 kcal/mol